Calculated reactions, lowest barriers found (electronic energies, gas phase; products apart; closed-shell steps only)

# C=C(C)C1(OC)CSC1
- C=O.CC(C)=C1CSC1: barrier 199 ± 3 kJ/mol   energy change +37 ± 3 kJ/mol  (loss of formaldehyde)
- COC1=C(C)CCSC1: barrier 212 ± 9 kJ/mol   energy change -76 ± 3 kJ/mol  ([1,3] shift of a group)
- C=C(C)C(=C)OC.C=S: barrier 233 ± 9 kJ/mol   energy change +94 ± 3 kJ/mol  (retro-[2+2] cycloaddition)
- C=C(C)C1=CSC1.CO: barrier 287 ± 3 kJ/mol   energy change +53 ± 3 kJ/mol  (loss of methanol)
- CO[C@@]1(CS)[C@@H]2C[C@@]21C: barrier 305 ± 3 kJ/mol   energy change +106 ± 3 kJ/mol


# NC1(O)CS1
- NC(=O)CS: barrier 22 ± 1 kJ/mol   energy change -104 ± 1 kJ/mol
- [NH2+]=C(O)C[S-]: barrier 50 ± 1 kJ/mol   energy change +27 ± 1 kJ/mol  (ring opening)
- N=C(O)CS: barrier 69 ± 2 kJ/mol   energy change -55 ± 1 kJ/mol
- N/C(O)=C/S: barrier 178 ± 1 kJ/mol   energy change -30 ± 1 kJ/mol
- CSC(N)=O: barrier 196 ± 1 kJ/mol   energy change -117 ± 1 kJ/mol


# C=C1C=C(C)CCCC1
- C=CC/C(C)=C\C(=C)C: barrier 271 ± 2 kJ/mol   energy change +76 ± 2 kJ/mol
- C=C1CC[C@@H]2C[C@H](C)[C@H]12: barrier 327 ± 9 kJ/mol   energy change +29 ± 2 kJ/mol
- C=C=C/C(C)=C\CCC: barrier 405 ± 2 kJ/mol   energy change +119 ± 2 kJ/mol